Lowest calculated barriers found (gas phase, electronic energies; reactants and products apart)

Start: C=[N+](C)[O-].CC=C=O
→ C/C=C1\OCN(C)O1: ΔE = -22.7 ± 0.6 kcal/mol   activation energy 5.8 ± 0.6 kcal/mol
→ C/C=C1/OCN(C)O1: ΔE = -22.6 ± 0.6 kcal/mol   activation energy 7.1 ± 0.6 kcal/mol
→ CC1CN(C)OC1=O: ΔE = -53.4 ± 0.6 kcal/mol   activation energy 19.1 ± 0.6 kcal/mol
→ CN(O)CCC=C=O: ΔE = -20.7 ± 0.6 kcal/mol   activation energy 44.8 ± 0.6 kcal/mol

---

Start: ClC1=CCN1.O/C(F)=C/OP
→ O=C(F)[C@@H](OP)[C@@H]1CN[C@H]1Cl: ΔE = -55.9 ± 0.8 kcal/mol   activation energy 22.9 ± 0.8 kcal/mol

---

Start: C[Si](C)(C)C(=O)C(=O)CO
→ C[Si](C)(C)OC(=C=O)CO: ΔE = -6.6 ± 0.7 kcal/mol   activation energy 43.8 ± 2.1 kcal/mol
→ C[Si](C)(C)/C(O)=C(\O)C=O: ΔE = -1.2 ± 0.7 kcal/mol   activation energy 48.2 ± 0.7 kcal/mol
→ C=O.C[Si](C)(C)C(O)=C=O: ΔE = 37.2 ± 0.7 kcal/mol   activation energy 49.8 ± 0.7 kcal/mol
→ C[Si](C)(C)C(=O)C1(O)CO1: ΔE = 15.5 ± 0.7 kcal/mol   activation energy 59.5 ± 0.7 kcal/mol
→ C=C=O.C[Si](C)(C)O.[C-]#[O+]: ΔE = -14.1 ± 0.7 kcal/mol   activation energy 64.6 ± 0.8 kcal/mol
→ C[Si](C)(C)C(=O)/C(O)=C\O: ΔE = 1.4 ± 0.7 kcal/mol   activation energy 70.0 ± 0.7 kcal/mol
→ C[SiH](C)C.O=C1COC1=O: ΔE = 21.1 ± 0.7 kcal/mol   activation energy 73.3 ± 0.7 kcal/mol